Calculated reactions, lowest barriers found (gas phase, no zero-point energy; products apart; ±0.6 kcal/mol)

C=CC([SiH3])P(C)NC

| product | barrier (kcal/mol) | reaction energy (kcal/mol) |
|---|---|---|
| C/C=C/[SiH3].C/N=P/C | 40.8 | +29.2 |
| C/C=C\[SiH3].C=PNC | 49.0 | +25.5 |
| CN1CCC([SiH3])P1C | 64.1 | -11.2 |